Loss of isocyanic acid, calculated reaction energy and barrier (electronic energies, gas phase; products apart; closed-shell steps only; machine-learned potential, ±0.5 kcal/mol)

(reaction energy, barrier; kcal/mol)
C#CC(C)(C(=C)[SiH3])C(N)=O → C=C=C(C)C(=C)[SiH3].N=C=O: +11.1, 54.8
NC(=O)N1CCC=N1 → C1CN=NC1.N=C=O: +27.8, 77.7
NC(=O)C(Cl)Cl → ClCCl.N=C=O: +13.7, 84.5
CSSC(=N)O → C[SH]=S.N=C=O: +25.6, 34.0
CCSC(C)OC(N)=O → CCSC(C)O.N=C=O: +21.8, 55.6
CSSC(=N)O → CSS.N=C=O: +5.4, 50.8